Hydrogen shift, calculated reaction energy and barrier (gas phase, no zero-point energy; closed-shell steps only)

(reaction energy, barrier; kcal/mol)
- OCN1CCOC1 → OC[NH+]1C[CH-]OC1: 75.6 ± 0.5, 86.4 ± 0.5
- N=C1OCC=NO1 → N=C1OC=C[N-][OH+]1: 57.1 ± 0.5, 67.9 ± 0.5
- NC1=C=C([SiH3])NCC1 → NC1=CC[NH2+]C([SiH3])=[C-]1: 24.9 ± 0.6, 52.1 ± 0.6
- C1=NSCCN1 → C1=N[SH+]CC[N-]1: 37.4 ± 0.4, 50.2 ± 0.4
- C=CC1=C(C)OCO1 → C=C[C-]1[O+]=COC1C: 42.1 ± 2.0, 69.0 ± 0.4
- C[C@H]1C=C[C@@H](F)[C@H](C)N1 → C[C@H]1C=C[C-](F)[C@H](C)[NH2+]1: 59.5 ± 0.6, 67.4 ± 0.6
- CC1=C(Cl)CNC=C1O → CC1=C(Cl)[CH-][NH+]=CC1O: 14.6 ± 0.7, 46.9 ± 0.6
- CC1CNCC=C1N → CC1=C(N)[CH-]C[NH2+]C1: 52.1 ± 0.6, 66.5 ± 0.6